Calculated relative energies of isomers, kcal/mol (gas phase, no zero-point energy; best shapes found)

| isomer | energy |
|---|---|
| C=C(BCO)CO | 0.0 |
| CC1(CO)BCO1 | 13.8 ± 0.5 |
| OCC1=[O+]C[BH2-]C1 | 14.1 ± 0.5 |
| BCO/C(C)=C\O | 18.5 ± 0.5 |

| isomer | energy |
|---|---|
| CC#CC(=N)CC | 0.0 |
| C=C=C=C(N)CC | 12.5 ± 0.5 |
| CC#CC1(N)CC1 | 14.5 ± 0.5 |
| C=C=[C-]/C([NH3+])=C/C | 68.5 ± 0.5 |

| isomer | energy |
|---|---|
| COC(C=O)C(C)=O | 0.0 |
| CO/C=C(\C)OC=O | 2.3 ± 0.3 |
| C=C1OCOC1OC | 9.8 ± 0.3 |

| isomer | energy |
|---|---|
| CC1=C(C)N(S)C(C)OC1=O | 0.0 |
| C[C@@H]1C(=O)O[C@H](C)N2S[C@@]12C | 7.6 ± 0.8 |
| CC(=O)N(S)C(C)C(C)=C=O | 14.2 ± 0.8 |
| C=COC(=O)C(C)/C(C)=N/S | 17.5 ± 0.8 |
| CC1=C([O-])O[C@@H](C)[N+](=S)[C@H]1C | 39.0 ± 2.2 |

| isomer | energy |
|---|---|
| OCC1=C(F)C2(CCS1)CO2 | 0.0 |
| C=C/C(CO)=C(\F)C(=S)CO | 3.5 ± 0.8 |
| C=CC1(/C(F)=C(\S)CO)CO1 | 23.5 ± 0.8 |
| C=C[C@@]1([C@@H](F)[C@]2(S)CO2)CO1 | 34.3 ± 0.8 |
| C[C@@H]1[C@@]2(CO2)[C@]1(F)C(=S)CO | 35.6 ± 0.8 |

| isomer | energy |
|---|---|
| CC1=CCNCC1 | 0.0 |
| C/C=C(C)\C=C\N | 5.7 ± 0.5 |
| C=C/C(C)=C\CN | 13.3 ± 0.5 |
| CC1=CCC1CN | 21.1 ± 0.5 |
| C=C/C(C)=[C-]\C[NH3+] | 82.2 ± 0.5 |

| isomer | energy |
|---|---|
| CC[C@]1(O)C[C@H]2CCC[C@H]21 | 0.0 |
| C=CCC(CC)C(=O)CC | 2.5 ± 0.4 |
| CC[C@]12CC[C@H]1C[C@H](C)O2 | 3.0 ± 0.4 |
| C=CCCCCC(=O)CC | 3.0 ± 0.4 |
| CC[C@]12CC[C@H]1C[C@@H](C)O2 | 4.9 ± 0.4 |
| C=CC[C@@H]1CC[C@@]1(O)CC | 17.9 ± 0.4 |

| isomer | energy |
|---|---|
| N=C1C=CCN1 | 0.0 |
| N=C1C2CCN12 | 55.3 ± 0.4 |
| C1CC2N=C2N1 | 59.0 ± 0.4 |

| isomer | energy |
|---|---|
| C=C(CC)C(=O)CC=O | 0.0 |
| C=C(CC)C(=O)C1CO1 | 24.7 ± 0.4 |
| C=C(CC)/C(O)=C1/CO1 | 43.6 ± 0.4 |

| isomer | energy |
|---|---|
| OC1=C(Cl)C(Cl)=NCC1 | 0.0 |
| OC1CC=NC(Cl)=C1Cl | 9.6 ± 0.6 |
| OC1=CCNC(Cl)=C1Cl | 9.8 ± 0.6 |
| O[C@@]12CC=N[C@]1(Cl)[C@H]2Cl | 24.1 ± 0.6 |
| CC/N=C(/Cl)C(Cl)=C=O | 27.2 ± 0.6 |
| O[C@@H]1C(Cl)=C(Cl)N2C[C@H]12 | 30.6 ± 0.6 |